[R]C(Cl)C[S-] (loss of chloride): calculated barriers for 42 substituents R (gas phase, electronic energies; products in contact; lowest routes found; machine-learned potential)

R = hydroxymethyl: OCC(Cl)C[S-] → OCC1CS1.[Cl-]

barrier, reaction energy (eV)
R = methyl, 0.32 ± 0.02, -0.35 ± 0.02
R = propynyl, 0.19 ± 0.02, -0.46 ± 0.02
R = carboxy, 0.52 ± 0.02, 0.04 ± 0.02
R = phenyl, 0.17 ± 0.03, -0.49 ± 0.03
R = methoxycarbonyl, 0.15 ± 0.02, -0.38 ± 0.02
R = amino, 0.20 ± 0.02, -0.33 ± 0.02
R = chloro, 0.40 ± 0.02, -0.40 ± 0.02
R = hydroxy, 0.50 ± 0.02, -0.43 ± 0.02
R = acetoxy, 0.32 ± 0.02, -0.26 ± 0.03
R = 2-furyl, 0.19 ± 0.03, -0.41 ± 0.03
R = isopropyl, 0.41 ± 0.02, -0.36 ± 0.02
R = methylthio, 0.24 ± 0.02, -0.45 ± 0.02
R = ethyl, 0.29 ± 0.02, -0.35 ± 0.02
R = 4-methoxyphenyl, 0.22 ± 0.04, -0.49 ± 0.04
R = acetamido, 0.43 ± 0.03, -0.68 ± 0.02
R = aminomethyl, 0.29 ± 0.02, -0.45 ± 0.02
R = 4-cyanophenyl, 0.14 ± 0.04, -0.46 ± 0.04
R = methylsulfinyl, 0.42 ± 0.02, -0.59 ± 0.02
R = tert-butyl, 0.30 ± 0.02, -0.66 ± 0.02
R = trimethylsilyl, 0.14 ± 0.02, -0.50 ± 0.03
R = methoxy, 0.08 ± 0.02, -0.43 ± 0.02
R = formyl, 0.12 ± 0.02, -0.35 ± 0.02
R = trifluoromethoxy, 0.35 ± 0.03, -0.34 ± 0.03
R = hydroxymethyl, 0.44 ± 0.02, -0.12 ± 0.02
R = fluoromethyl, 0.41 ± 0.02, -0.39 ± 0.02
R = methoxymethyl, 0.43 ± 0.02, -0.33 ± 0.02
R = 2-thienyl, 0.23 ± 0.03, -0.42 ± 0.03
R = difluoromethyl, 0.55 ± 0.02, -0.25 ± 0.02
R = cyanomethyl, 0.44 ± 0.02, -0.30 ± 0.02
R = isopropenyl, 0.15 ± 0.02, -0.52 ± 0.02
R = fluoro, 0.37 ± 0.02, -0.29 ± 0.02
R = 2-oxopropyl, 0.41 ± 0.02, -0.43 ± 0.02
R = acetyl, 0.21 ± 0.02, -0.41 ± 0.02
R = ethynyl, 0.19 ± 0.02, -0.48 ± 0.02
R = carboxymethyl, 0.45 ± 0.02, -0.24 ± 0.02
R = chloromethyl, 0.44 ± 0.02, -0.32 ± 0.02
R = trifluoromethyl, 0.38 ± 0.02, -0.57 ± 0.02
R = mercapto, 0.43 ± 0.02, -0.37 ± 0.02
R = silyl, 0.18 ± 0.02, -0.34 ± 0.02
R = bromo, 0.46 ± 0.02, -0.37 ± 0.02
R = 2-hydroxyethyl, 0.39 ± 0.02, -0.18 ± 0.02
R = cyano, 0.20 ± 0.02, -0.45 ± 0.02